Calculated reactions, lowest barriers found (gas phase, no zero-point energy; relative to separate molecules; products apart, ions in contact)

{
  "reactant": "C#CC.OC(Br)N=S",
  "reactions_kj_mol": [
    {
      "product": "C=C=CSNC(O)Br",
      "barrier": 29,
      "reaction_energy": -151,
      "error": 9,
      "type": "addition"
    },
    {
      "product": "C/C=C/S/N=C(\\O)Br",
      "barrier": 72,
      "reaction_energy": -241,
      "error": 9,
      "type": "addition"
    }
  ]
}

{
  "reactant": "CN1CC1(Br)C(=S)Cl",
  "reactions_kj_mol": [
    {
      "product": "C=NC/C(Br)=C(\\S)Cl",
      "barrier": 109,
      "reaction_energy": -40,
      "error": 3
    },
    {
      "product": "C=[N+](C)/C(Br)=C(/[S-])Cl",
      "barrier": 121,
      "reaction_energy": 42,
      "error": 2,
      "type": "ring opening"
    },
    {
      "product": "C[N+]1=C(C(=S)Cl)C1.[Br-]",
      "barrier": 173,
      "reaction_energy": 149,
      "error": 9,
      "type": "dissociation"
    },
    {
      "product": "C=NC/C(Br)=C(/S)Cl",
      "barrier": 188,
      "reaction_energy": -40,
      "error": 2
    },
    {
      "product": "C/N=C(/CBr)C(=S)Cl",
      "barrier": 211,
      "reaction_energy": -74,
      "error": 3
    },
    {
      "product": "C/N=C(/CCl)C(=S)Br",
      "barrier": 243,
      "reaction_energy": -69,
      "error": 2
    }
  ]
}

{
  "reactant": "C=C(C(C)C)C(O)CO",
  "reactions_kj_mol": [
    {
      "product": "C/C(=C\\O)C(C)C.C=O",
      "barrier": 177,
      "reaction_energy": 75,
      "error": 2,
      "type": "loss of formaldehyde"
    },
    {
      "product": "CC(C)[C@@]1(C)OC[C@@H]1O",
      "barrier": 276,
      "reaction_energy": 20,
      "error": 2
    },
    {
      "product": "C=C(O)C(=C)C(C)C.O",
      "barrier": 326,
      "reaction_energy": 25,
      "error": 2,
      "type": "loss of water"
    },
    {
      "product": "CC(C)[C@@H]1COC[C@@H]1O",
      "barrier": 329,
      "reaction_energy": -29,
      "error": 2
    },
    {
      "product": "C=CC(C)C.O=CCO",
      "barrier": 354,
      "reaction_energy": 64,
      "error": 2
    },
    {
      "product": "C=C(C=O)C(C)C.CO",
      "barrier": 405,
      "reaction_energy": 55,
      "error": 2,
      "type": "loss of methanol"
    },
    {
      "product": "C=C(CO)C(C)C.C=O",
      "barrier": 432,
      "reaction_energy": 95,
      "error": 2,
      "type": "loss of formaldehyde"
    }
  ]
}